Computed reactions, easiest found (gas phase, electronic energies; products apart; closed-shell steps only; machine-learned potential)

Reactions of CC[C@H](F)[C@@H](O)OC
1. CCC(F)C=O.CO; barrier 204 ± 2 kJ/mol; reaction energy 70 ± 2 kJ/mol  (loss of methanol)
2. CCCF.COC=O; barrier 365 ± 2 kJ/mol; reaction energy 12 ± 2 kJ/mol

* * *

Reactions of CN/C=C1/CC(C)(F)NCN1
1. C=NC(C)(F)CC(=N)CNC; barrier 244 ± 3 kJ/mol; reaction energy 55 ± 3 kJ/mol
2. C=NC(C)(F)C/C(N)=C/NC; barrier 259 ± 3 kJ/mol; reaction energy 48 ± 3 kJ/mol

* * *

Reactions of CC1(C)CC=C(N)C1=N
1. C=CC(=[NH2+])C([NH-])=C(C)C; barrier 251 ± 9 kJ/mol; reaction energy 243 ± 9 kJ/mol  (ring opening)
2. C[C@]12CC[C@](N)(C1)C2=N; barrier 307 ± 9 kJ/mol; reaction energy 90 ± 3 kJ/mol
3. CC1(C)CCC(=N)C1=N; barrier 334 ± 3 kJ/mol; reaction energy 17 ± 3 kJ/mol  ([1,3] hydrogen shift)
4. CC(C)/C=C\C(N)=C=N; barrier 470 ± 3 kJ/mol; reaction energy 171 ± 3 kJ/mol